Calculated reactions (electronic energies, gas phase; products apart; closed-shell steps only)

C=NC[C@@](C)(O)[C@:1](C)([NH2:2])[O:3]C → C=NCC(C)(O)[C:1](C)=[NH:2].C[OH:3] (loss of methanol): broken C1-O3, N2-H4; formed O3-H4; Ea = 55.1 ± 0.8 kcal/mol; reaction energy +13.3 ± 0.8 kcal/mol

* * *

COC[C:2](CCCN)([CH2:1]C)[Br:3] → COC/[C:2](CCCN)=[CH:1]\C.[BrH:3] (loss of hydrogen bromide): broken C1-H4, C2-Br3; formed Br3-H4; Ea = 49.3 ± 0.8 kcal/mol; reaction energy +22.0 ± 0.8 kcal/mol

CC[C:1](CCCN)([Br:2])[CH2:3]OC → CC[C@H:1](CCCN)[C@@H:3](OC)[Br:2] (rearrangement): broken C1-Br2, C3-H4; formed C1-H4, Br2-C3; Ea = 53.3 ± 0.8 kcal/mol; reaction energy -2.6 ± 0.8 kcal/mol

CCC(Br)(COC)C[CH2:1][CH2:2][NH2:3] → CCC(Br)(COC)C[CH3:1].[CH2:2]=[NH:3] (fragmentation): broken C1-C2, N3-H4; formed C1-H4; Ea = 107.7 ± 0.8 kcal/mol; reaction energy +21.4 ± 0.8 kcal/mol

* * *

CCN([C:2](NO)=[CH2:1])[SH:3] → CCN1[C:2](NO)([CH3:1])[S:3]1 (rearrangement): broken S3-H4; formed C1-H4, C2-S3; Ea = 39.6 ± 0.6 kcal/mol; reaction energy -2.9 ± 0.6 kcal/mol

CCN(S)C(=[CH2:1])[NH:2]O → CCN(S)/C([CH3:1])=[N:2]\O ([1,3] hydrogen shift): broken N2-H3; formed C1-H3; Ea = 50.9 ± 0.6 kcal/mol; reaction energy -13.3 ± 0.6 kcal/mol

CC[N:3](C(=[CH2:1])[NH:2]O)[SH:4] → CC[NH+:3](/C([CH3:1])=[N:2]/O)[S-:4] (rearrangement): broken N2-H5, S4-H6; formed C1-H6, N3-H5; Ea = 52.9 ± 0.6 kcal/mol; reaction energy -2.3 ± 0.6 kcal/mol

ONC(=[CH2:1])[N:2](S)[CH2:3][CH3:4] → ON/C([CH3:1])=[N:2]/S.[CH2:3]=[CH2:4] (loss of ethylene): broken N2-C3, C4-H5; formed C1-H5; Ea = 53.8 ± 0.6 kcal/mol; reaction energy +8.6 ± 0.6 kcal/mol

* * *

C[O:1][C:2]1(C)CON=C[CH2:3]1 → C[C:2]1=[CH:3]C=NOC1.C[OH:1] (loss of methanol): broken O1-C2, C3-H4; formed O1-H4; Ea = 60.8 ± 0.6 kcal/mol; reaction energy +14.7 ± 0.6 kcal/mol

CO[C:1]1(C)[CH2:2]C=N[O:3][CH2:4]1 → C(N=[O:3])=[CH2:2].CO[C:1](C)=[CH2:4] (retro-[4+2] cycloaddition): broken C1-C2, O3-C4; Ea = 63.5 ± 0.6 kcal/mol; reaction energy +41.9 ± 0.7 kcal/mol

COC1(C)CO[N:2]=[CH:1]C1 → COC1(C)CO[NH:2][C:1]C1 ([1,2] hydrogen shift): broken C1-H3; formed N2-H3; Ea = 75.9 ± 0.6 kcal/mol; reaction energy +34.5 ± 0.6 kcal/mol

COC1(C)C[CH:1]=[N:2][O:3]C1 → COC1(C)C[C:1](=[NH:2])[O:3]C1 (rearrangement): broken C1-H4, N2-O3; formed C1-O3, N2-H4; Ea = 90.5 ± 0.7 kcal/mol; reaction energy -37.9 ± 0.6 kcal/mol

COC1(C)[CH2:1]C=N[O:2][CH2:3]1 → COC(C)(/[CH:1]=C\N=[O:2])[CH3:3] (rearrangement): broken C1-H4, O2-C3; formed C3-H4; Ea = 96.7 ± 0.6 kcal/mol; reaction energy +23.8 ± 0.6 kcal/mol

* * *

C=C([O-:1])[CH2:2]c1ccc(C(F)(F)F)cc1 → C=C([OH:1])[CH-:2]c1ccc(C(F)(F)F)cc1 ([1,3] hydrogen shift): broken C2-H3; formed O1-H3; Ea = 38.1 ± 1.0 kcal/mol; reaction energy +8.9 ± 1.0 kcal/mol

FC(F)(F)c1ccc(CC(=[CH2:1])[O-:2])cc1 → FC(F)(F)c1ccc(CC(=[CH-:1])[OH:2])cc1 ([1,3] hydrogen shift): broken C1-H3; formed O2-H3; Ea = 63.1 ± 1.0 kcal/mol; reaction energy +42.9 ± 1.0 kcal/mol

C=C(Cc1cc[c:2](C(F)(F)F)cc1)[O-:1] → C=C1C[C-]2C=C[C:2](C(F)(F)F)(C=C2)[O:1]1 (ring closure (ring of 7)): formed O1-C2; Ea = 78.0 ± 1.0 kcal/mol; reaction energy +77.1 ± 1.0 kcal/mol

* * *

C=[C:1]1[CH2:2][C@H:3]2C[C@@:4]12S → C=[C:1]=[C:4](S)C[CH:3]=[CH2:2] (rearrangement): broken C1-C2, C3-C4; Ea = 36.7 ± 0.5 kcal/mol; reaction energy +2.8 ± 0.5 kcal/mol

C1[C:2](=[CH2:1])[C@:4]2([SH:5])C[C@H:3]12 → C1[C@@:2]2([CH3:1])[C@@H:3]1C[C:4]2=[S:5] (rearrangement): broken C3-C4, S5-H6; formed C1-H6, C2-C3; Ea = 39.3 ± 0.5 kcal/mol; reaction energy -8.6 ± 0.5 kcal/mol

C=C1C[C@H]2[CH2:1][C@@:2]12[SH:3] → C=C1CC([CH3:1])[C:2]1=[S:3] (rearrangement): broken C1-C2, S3-H4; formed C1-H4; Ea = 58.6 ± 0.5 kcal/mol; reaction energy -14.8 ± 0.5 kcal/mol

C=[C:1]1C[C@@H]2C[C@@:2]21[SH:3] → C=[CH:1]CC1C[C:2]1=[S:3] (rearrangement): broken C1-C2, S3-H4; formed C1-H4; Ea = 76.1 ± 0.5 kcal/mol; reaction energy +5.0 ± 0.5 kcal/mol

* * *

CC1(C)CC[CH:1]([Br:2])[O:3][C:4]1=O → CC(C)(CC[CH:1]=[O:3])[C:4](=O)[Br:2] (rearrangement): broken C1-Br2, O3-C4; formed Br2-C4; Ea = 35.5 ± 0.7 kcal/mol; reaction energy +11.6 ± 0.7 kcal/mol

CC1(C)CC[CH:1](Br)[O:2][C:3]1=O → CC(C)(CC[C:1](Br)=[O:2])[CH:3]=O (rearrangement): broken C1-H4, O2-C3; formed C3-H4; Ea = 66.6 ± 0.7 kcal/mol; reaction energy +10.4 ± 0.7 kcal/mol

CC1(C)C[CH2:1][CH:2](Br)[O:3]C1=O → CC(C)(C/[CH:1]=[CH:2]/Br)C(=O)[OH:3] (rearrangement): broken C1-H4, C2-O3; formed O3-H4; Ea = 75.9 ± 0.7 kcal/mol; reaction energy +7.3 ± 0.7 kcal/mol

CC1(C)C[CH2:1][CH:2](Br)[O:3]C1=[O:4] → CC(C)(C/[CH:1]=[CH:2]\Br)C(=[O:3])[OH:4] (rearrangement): broken C1-H5, C2-O3; formed O4-H5; Ea = 76.8 ± 0.7 kcal/mol; reaction energy +6.3 ± 0.7 kcal/mol

C[C:1]1(C)C(=[O:4])OC(Br)[CH2:3][CH2:2]1 → C[C:1](C)=C(OC(Br)[CH:3]=[CH2:2])[OH:4] (rearrangement): broken C1-C2, C3-H5; formed O4-H5; Ea = 85.1 ± 0.7 kcal/mol; reaction energy +41.2 ± 0.7 kcal/mol

* * *

COC(CF)[O:3][CH2:2][CH2:1]C → COC(CF)[OH:3].C[CH:1]=[CH2:2] (loss of propene): broken C1-H4, C2-O3; formed O3-H4; Ea = 71.2 ± 0.6 kcal/mol; reaction energy +13.4 ± 0.6 kcal/mol

CCCO[CH:1](OC)[CH2:2][F:3] → CCCO[C:1](OC)=[CH2:2].[FH:3] (loss of hydrogen fluoride): broken C1-H4, C2-F3; formed F3-H4; Ea = 71.8 ± 0.7 kcal/mol; reaction energy +6.6 ± 0.6 kcal/mol

CCCO[CH:1](CF)[O:2][CH3:3] → CCCO[C:1](CF)=[O:2].[CH4:3] (loss of methane): broken C1-H4, O2-C3; formed C3-H4; Ea = 92.2 ± 2.1 kcal/mol; reaction energy -16.6 ± 0.6 kcal/mol

CCCOC(O[CH3:3])[CH2:1][F:2] → CCCOC1O[CH2:3][CH2:1]1.[FH:2] (loss of hydrogen fluoride): broken C1-F2, C3-H4; formed C1-C3, F2-H4; Ea = 92.4 ± 0.6 kcal/mol; reaction energy +8.9 ± 0.6 kcal/mol

CC[CH2:1][O:2][CH:3](CF)OC → CC[CH3:1].CO[C:3](CF)=[O:2] (fragmentation): broken C1-O2, C3-H4; formed C1-H4; Ea = 95.4 ± 2.1 kcal/mol; reaction energy -11.7 ± 0.6 kcal/mol